Calculated reaction energies (gas phase, no zero-point energy; products apart)

From CC[C@@](C)(S)O[C@H](N)F
- CCC(C)(S)OC=N.F: energy change 11 ± 1 kcal/mol
- CCC(C)=S.NC(O)F: energy change 11 ± 1 kcal/mol
- CCC(C)(O)S.N=CF: energy change 16 ± 1 kcal/mol
- C/C=C(/C)S.NC(O)F: energy change 13 ± 1 kcal/mol
- C=C(S)CC.NC(O)F: energy change 16 ± 1 kcal/mol


From CCC1CN=C1Cl
- C=N/C(Cl)=C/CC: energy change -3 ± 1 kcal/mol
- C=C.ClC1=CCN1: energy change 39 ± 1 kcal/mol


From C[C@]1(Cl)[C@H](N)CN(N)[C@@H]1N
- CC1=C(N)N(N)CC1N.Cl: energy change 10 ± 1 kcal/mol
- C=C1[C@H](N)CN(N)[C@@H]1N.Cl: energy change 18 ± 1 kcal/mol
- CC1=C(N)CN(N)C1N.Cl: energy change 11 ± 1 kcal/mol


From C=CC(CCO)/[S+]=C\C=[N+]([O-])[O-]
- C=C/C(CCO)=[S+]/C=C\N([O-])O: energy change 40 ± 2 kcal/mol